Easiest reactions found, calculated (gas phase, no zero-point energy; reactants and products apart; machine-learned potential)

# CC(C)C(C)CC(C)(C)Cl
  CC(C)=CC(C)C(C)C.Cl   Ea = 47.3 ± 0.7 kcal/mol   ΔE 17.8 ± 0.7 kcal/mol
  CC(C)[C@@H](C)C[C@@H](C)CCl   Ea = 68.2 ± 0.8 kcal/mol   ΔE 3.0 ± 0.7 kcal/mol

---

# CCOC1CN1.O=NC1=C=[NH+][C-]=N1
  [O-]/N=C1\N=C=[NH+][C@@H]1CCO[C@H]1CN1   Ea = 29.8 ± 2.2 kcal/mol   ΔE -48.2 ± 2.2 kcal/mol